Calculated reaction energies (electronic energies, gas phase; products apart; from a machine-learned potential)

reactant: C=CCOC(C=C)C(F)(F)F
product: C=CC.C=CC(=O)C(F)(F)F
reaction energy: 4.3 ± 0.8 kcal/mol

reactant: C=CCOC(C=C)C(F)(F)F
product: FC(F)(F)C1=CCCCCO1
reaction energy: -23.0 ± 0.8 kcal/mol

reactant: C=CCOC(C=C)C(F)(F)F
product: C/C=C/C(F)(F)F.C=CC=O
reaction energy: -1.7 ± 0.8 kcal/mol

reactant: C=CCOC(C=C)C(F)(F)F
product: C/C=C\C(F)(F)F.C=CC=O
reaction energy: 0.5 ± 0.8 kcal/mol


reactant: C=CCOC(O)C=C
product: C=CC.C=CC(=O)O
reaction energy: -16.3 ± 0.3 kcal/mol

reactant: C=CCOC(O)C=C
product: OC1CCCC=CO1
reaction energy: -22.2 ± 0.3 kcal/mol

reactant: C=CCOC(O)C=C
product: C/C=C/O.C=CC=O
reaction energy: 4.9 ± 0.3 kcal/mol

reactant: C=CCOC(O)C=C
product: C=CC=O.C=CCO
reaction energy: 10.4 ± 0.3 kcal/mol

reactant: C=CCOC(O)C=C
product: OC1=CCCCCO1
reaction energy: -22.8 ± 0.3 kcal/mol

reactant: C=CCOC(O)C=C
product: C=C[C@@H]1OC[C@@H](C)O1
reaction energy: -11.6 ± 0.3 kcal/mol

reactant: C=CCOC(O)C=C
product: C=C[C@@H]1OC[C@H](C)O1
reaction energy: -11.8 ± 0.3 kcal/mol